Lowest calculated barriers found (electronic energies, gas phase; products apart; closed-shell steps only; machine-learned potential)

Reactant: CC1(C)SC(=S)C1CPN
Product: CC(C)=CCPN.S=C=S
Reaction energy: 21 ± 3 kJ/mol
Barrier: 199 ± 3 kJ/mol

Reactant: CC1(C)SC(=S)C1CPN
Product: CC(C)(S)C1CP(N)C1=S
Reaction energy: 16 ± 3 kJ/mol
Barrier: 228 ± 3 kJ/mol

---

Reactant: CC[C@@]1(N)O[C@H]1S
Product: CCC(N)(S)C=O
Reaction energy: -70 ± 2 kJ/mol
Barrier: 83 ± 2 kJ/mol

Reactant: CC[C@@]1(N)O[C@H]1S
Product: CCC(N)(O)C=S
Reaction energy: -52 ± 2 kJ/mol
Barrier: 145 ± 2 kJ/mol

Reactant: CC[C@@]1(N)O[C@H]1S
Product: CCC(=O)C(N)S
Reaction energy: -80 ± 2 kJ/mol
Barrier: 200 ± 2 kJ/mol

Reactant: CC[C@@]1(N)O[C@H]1S
Product: CCC(=N)C(O)S
Reaction energy: -55 ± 2 kJ/mol
Barrier: 236 ± 2 kJ/mol

Reactant: CC[C@@]1(N)O[C@H]1S
Product: C=S.CCC(N)=O
Reaction energy: -36 ± 2 kJ/mol
Barrier: 247 ± 2 kJ/mol

Reactant: CC[C@@]1(N)O[C@H]1S
Product: CCC(=N)OCS
Reaction energy: -68 ± 2 kJ/mol
Barrier: 250 ± 2 kJ/mol

---

Reactant: CC[C@@H]1OC[C@H](C)N=C1N
Product: CC[C@@H]1OC[C@H](C)NC1=N
Reaction energy: 9 ± 3 kJ/mol
Barrier: 192 ± 3 kJ/mol

Reactant: CC[C@@H]1OC[C@H](C)N=C1N
Product: C/C=C\C(N)=N/C(C)CO
Reaction energy: 50 ± 3 kJ/mol
Barrier: 313 ± 3 kJ/mol

Reactant: CC[C@@H]1OC[C@H](C)N=C1N
Product: C=C(C)/N=C(/N)C(O)CC
Reaction energy: 37 ± 3 kJ/mol
Barrier: 340 ± 3 kJ/mol

Reactant: CC[C@@H]1OC[C@H](C)N=C1N
Product: CC/C=C(\N)NC(C)C=O
Reaction energy: 54 ± 3 kJ/mol
Barrier: 343 ± 3 kJ/mol

Reactant: CC[C@@H]1OC[C@H](C)N=C1N
Product: CCC(=O)/C(N)=N\C(C)C
Reaction energy: 3 ± 3 kJ/mol
Barrier: 396 ± 9 kJ/mol

Reactant: CC[C@@H]1OC[C@H](C)N=C1N
Product: CCCOCC(C)N=C=N
Reaction energy: 85 ± 3 kJ/mol
Barrier: 422 ± 3 kJ/mol

---

Reactant: CCC(=O)C#CBr
Product: C=C.O=C=C=CBr
Reaction energy: 100 ± 2 kJ/mol
Barrier: 217 ± 2 kJ/mol

Reactant: CCC(=O)C#CBr
Product: CCC1=C(Br)C1=O
Reaction energy: 4 ± 2 kJ/mol
Barrier: 270 ± 2 kJ/mol

Reactant: CCC(=O)C#CBr
Product: C/C=C(/O)C#CBr
Reaction energy: 34 ± 2 kJ/mol
Barrier: 290 ± 2 kJ/mol

Reactant: CCC(=O)C#CBr
Product: CCC#CC(=O)Br
Reaction energy: -51 ± 2 kJ/mol
Barrier: 297 ± 2 kJ/mol

Reactant: CCC(=O)C#CBr
Product: CCC(Br)=C=C=O
Reaction energy: -36 ± 2 kJ/mol
Barrier: 334 ± 2 kJ/mol

Reactant: CCC(=O)C#CBr
Product: C#CBr.CC=C=O
Reaction energy: 125 ± 2 kJ/mol
Barrier: 350 ± 2 kJ/mol

---

Reactant: CCC1CPC(C#CS)=C1Br
Product: CC[C@@H]1CP2[C@@H](C#CS)[C@]12Br
Reaction energy: 66 ± 3 kJ/mol
Barrier: 244 ± 9 kJ/mol

Reactant: CCC1CPC(C#CS)=C1Br
Product: CC/C(C)=C(\Br)C(=P)C#CS
Reaction energy: 91 ± 3 kJ/mol
Barrier: 343 ± 3 kJ/mol

---

Reactant: CCN=C=NC(C)O
Product: CC=O.CCNC#N
Reaction energy: 35 ± 2 kJ/mol
Barrier: 135 ± 2 kJ/mol

Reactant: CCN=C=NC(C)O
Product: C=CO.CCNC#N
Reaction energy: 73 ± 2 kJ/mol
Barrier: 203 ± 2 kJ/mol

Reactant: CCN=C=NC(C)O
Product: CC=O.CCN=C=N
Reaction energy: 51 ± 2 kJ/mol
Barrier: 218 ± 2 kJ/mol

Reactant: CCN=C=NC(C)O
Product: C/C=N\C(O)=N\CC
Reaction energy: -7 ± 2 kJ/mol
Barrier: 231 ± 2 kJ/mol

Reactant: CCN=C=NC(C)O
Product: C=CO.CCN=C=N
Reaction energy: 90 ± 2 kJ/mol
Barrier: 279 ± 2 kJ/mol

Reactant: CCN=C=NC(C)O
Product: C=CN=C=NCC.O
Reaction energy: 73 ± 2 kJ/mol
Barrier: 305 ± 2 kJ/mol